Lowest calculated barriers found (gas phase, electronic energies; reactants and products apart; machine-learned potential, ±0.015 eV)

From CC(C)=O.Cl
  CC(C)(O)Cl   reaction energy -0.38 eV, Ea = 1.02 eV
  C.CC(=O)Cl   reaction energy -0.11 eV, Ea = 2.41 eV
  CC1(Cl)CO1.[H][H]   reaction energy +1.93 eV, Ea = 4.11 eV